Easiest reactions found, calculated (gas phase, electronic energies; reactants and products apart; closed-shell steps only; from a machine-learned potential)

Reactions of CC1=C(N(C)C(C)O)C1

| product | reaction energy (kJ/mol) | barrier (kJ/mol) | kind |
|---|---|---|---|
| C/N=C1/CC1C.CC=O | 9 ± 3 | 184 ± 3 | loss of acetaldehyde |
| CC=O.CNC1=C(C)C1 | 63 ± 3 | 195 ± 3 | loss of acetaldehyde |
| CC=O.CN=C=C(C)C | -44 ± 3 | 217 ± 3 | loss of acetaldehyde |
| C=CN(C)C1=C(C)C1.O | 58 ± 3 | 245 ± 3 | loss of water |
| C.CC1=C(N(C)C=O)C1 | -13 ± 3 | 345 ± 3 | loss of methane |


Reactions of C#CC[C@H](C)[C@@H](C)NC

| product | reaction energy (kJ/mol) | barrier (kJ/mol) | kind |
|---|---|---|---|
| C=C=C.C=CC(C)NC | 105 ± 3 | 259 ± 3 |  |
| C=C1C[C@H](C)[C@H](NC)C1 | -119 ± 3 | 343 ± 3 |  |
| C.C#CCC(C)/C=N/C | 51 ± 3 | 346 ± 9 | loss of methane |


Reactions of C=C=C(C=N)N=C

| product | reaction energy (kJ/mol) | barrier (kJ/mol) | kind |
|---|---|---|---|
| C=C=C1C=[NH+]C[N-]1 | 101 ± 9 | 126 ± 2 | ring closure (ring of 5) |
| C=C1CN=C1C=N | -32 ± 2 | 135 ± 2 | ring closure (ring of 4) |
| C#C/C(C=N)=N\C | -3 ± 2 | 173 ± 2 | [1,5] hydrogen shift |
| C#N.C=NC#CC | 55 ± 2 | 188 ± 2 | loss of hydrogen cyanide |
| C#N.CC#CC=N | 10 ± 2 | 191 ± 2 | loss of hydrogen cyanide |
| C#N.C=C=C=NC | 79 ± 2 | 217 ± 2 | loss of hydrogen cyanide |
| C#C/C(=C\N)N=C | -17 ± 2 | 218 ± 2 | [1,5] hydrogen shift |
| C=C=C(C#[NH+])[N-]C | 189 ± 2 | 276 ± 2 | [1,4] hydrogen shift |


Reactions of C=CC(=N)N(C)C(C)O

| product | reaction energy (kJ/mol) | barrier (kJ/mol) | kind |
|---|---|---|---|
| C=C/C(N)=N/C.CC=O | 50 ± 3 | 198 ± 3 | loss of acetaldehyde |
| C=CC(=N)NC.CC=O | 48 ± 3 | 200 ± 3 | loss of acetaldehyde |
| CC1OCCC(=N)N1C | -45 ± 3 | 278 ± 3 |  |
| C.C=CC(=N)N(C)C=O | -4 ± 3 | 366 ± 3 | loss of methane |


Reactions of BC(O)=C=NC.OC1(F)OCO1

| product | reaction energy (kJ/mol) | barrier (kJ/mol) | kind |
|---|---|---|---|
| C=O.CN=C=C(O)[BH2-]/[O+]=C(\O)F | -57 ± 4 | 114 ± 4 |  |


Reactions of C=C1OCC=C(C(C)CP)O1

| product | reaction energy (kJ/mol) | barrier (kJ/mol) | kind |
|---|---|---|---|
| C=C=O.C=CC(=O)C(C)CP | 48 ± 3 | 149 ± 3 | retro-[4+2] cycloaddition |
| C=C1OCC/C(=C\C)O1.C=P | 119 ± 3 | 186 ± 3 |  |
| CC(=O)OCC=C=C(C)CP | -18 ± 3 | 290 ± 3 |  |
| CC(CP)C1=CCCC(=O)O1 | -134 ± 3 | 316 ± 9 | [1,3] shift of a group |
| CPCC(C)C1=CCO[C]O1 | 106 ± 3 | 350 ± 3 |  |


Reactions of N/C=N/C(=O)NC=C=O

| product | reaction energy (kJ/mol) | barrier (kJ/mol) | kind |
|---|---|---|---|
| N/C=[N+]1/C(=O)NC=C1[O-] | -28 ± 3 | 18 ± 3 | ring closure (ring of 5) |
| N/C=[NH+]/C([O-])=N/C=C=O | 97 ± 3 | 194 ± 3 | [1,3] hydrogen shift |


Reactions of CNC1(C)CNC[SiH2]1

| product | reaction energy (kJ/mol) | barrier (kJ/mol) | kind |
|---|---|---|---|
| C=[NH+][C-](C)CNC[SiH3] | 165 ± 2 | 235 ± 3 |  |
| C=NC[SiH2][C-](C)[NH2+]C | 226 ± 2 | 264 ± 2 |  |
| C[NH2+]C1(C)[CH-]NC[SiH2]1 | 254 ± 3 | 279 ± 2 | [1,3] hydrogen shift |
| C=C1CNC[SiH2]1.CN | 80 ± 2 | 280 ± 2 | loss of methylamine |
| C=[NH+]CC(C)([SiH2-])NC | 295 ± 9 | 331 ± 2 | ring opening |
| CN[C@]1(C)CN[Si@H]1C | -71 ± 2 | 343 ± 2 |  |